Calculated relative energies of isomers, kcal/mol (gas phase, electronic energies; best shapes found; machine-learned potential, ±0.6 kcal/mol)

isomer,energy
CON(N)CC1=CSC(N)C1,0.0
CON(N)C/C(=C/S)CC=N,17.0
CON(N)CC(C=S)CC=N,18.5

isomer,energy
CC/C(C)=C/[C]N=N,0.0
CCC(C)=C=C=NN,3.6
CCC(C)C#CN=N,8.7

isomer,energy
C=C1CC(=N)C(=O)C1,0.0
C=C1C=COC(=N)C1,2.8
C=C1CC(=N)[C@@H]2O[C@H]12,23.2
C=C(C)[C@H]1O[C@H]1C#N,25.6
C=C1[C@H]2O[C@H]2[C@H]2N[C@@H]12,43.0

isomer,energy
C=CC(=O)C(C)([SiH3])CO,0.0
C=C[C@@]1(O)OC[C@@]1(C)[SiH3],17.0
C=C=C(O)C(C)([SiH3])CO,28.1

isomer,energy
NOC(=O)C/C=C\O,0.0
NO[C@@H]1C=C[C@@H](O)O1,15.8
NOC(O)/C=C\C=O,21.7
NO[C@@H]1C[C@H]2O[C@H]2O1,28.6

isomer,energy
CS/C=C(\N)C(=O)OCF,0.0
CS[C@@H](F)[C@]1(N)OCC1=O,28.5
CS/C=C(\N)C(=O)COF,91.0

isomer,energy
CC(C)=NC1=CC=COC1C,0.0
CC(C)=NC1=C(C)OCC=C1,1.4
CC(C)=NC1=COC(C)C=C1,3.4
C/C=C(\C=C/C=O)N=C(C)C,6.6
CC(C)=NC1=C(C)O[C@@H]2C[C@H]12,12.9

isomer,energy
CCC(=O)N(C)C,0.0
CC/C(=N\C)OC,17.7
C/C=C(\O)N(C)C,23.7
CCC1(O)CN1C,32.8
C=C(OC)N(C)C,34.2
CN(C)C1(O)CC1,35.4
C/C=C(\[O-])[NH+](C)C,38.3
C/C=C(/[O-])[NH+](C)C,41.5
C[NH+](C)C1([O-])CC1,62.2

isomer,energy
C=NCC(=O)C(=N)/N=C\S,0.0
C=NCC(=O)C(=N)N1CS1,21.4
C=N/C=C(/O)C(=N)N1CS1,21.5
C=[NH+]/C=C(\[O-])C(=N)N1CS1,26.8
C=NCNC(=C=O)N1CS1,43.2
C=NC/C([O-])=C(/N)[N+]1=CS1,63.7

isomer,energy
CC(=O)N(C)CO,0.0
C/N=C(\C)OCO,13.9
CN1COC1(C)O,26.2